Calculated relative energies of isomers, kJ/mol (gas phase, electronic energies; best shapes found; machine-learned potential)

isomer,energy
CCC1=C(C)C(C)N(C)CC1,0
C/C=C(/C)C(CC)C/C=N/C,41 ± 3
C=C/C(CC)=C(/C)C(C)NC,76 ± 3

---

isomer,energy
CC(=O)C1C=CC=CC1,0
C=C/C=C\C=C\C(C)=O,54 ± 2
C/C=C\C=C=CC(C)=O,110 ± 2
C=C=C/C=C\CC(C)=O,129 ± 2